[R]CCCl with nitrone (addition): computed barriers for 7 substituents R (gas phase, no zero-point energy; relative to separate molecules; lowest routes found; machine-learned potential, ±3 kJ/mol)

R = propynyl: C=[N+](C)[O-].CC#CCCCl → CC#CCC(Cl)CN(C)O

barrier relative to R = H, reaction energy (kJ/mol)
- propynyl  0  -95
- dimethylamino  -1  -85
- H  0  -92
- hydroxy  -9  -83
- fluoromethyl  2  -94
- methyl  0  -92
- trimethylsilyl  1  -92
(R = H: 186 kJ/mol)